Reactions found by calculation (electronic energies, gas phase; reactants and products apart; closed-shell steps only; machine-learned potential, ±0.6 kcal/mol)

reactant: C[C@](Cl)(CO)[BH:1][C@H:2]1N[CH2:3]1
product: CC(Cl)(CO)[BH-:1]1[CH:2]=[NH+][CH2:3]1
bonds: broken C2–C3; formed B1–C3
reaction energy: -6.0 kcal/mol
barrier: 28.3 kcal/mol

reactant: C[C@@](Cl)(B[C@H:1]1N[CH2:2]1)CO
product: CC(Cl)(/[BH-]=[CH:1]/[NH+]=[CH2:2])CO
bonds: broken C1–C2
reaction energy: 3.1 kcal/mol
barrier: 32.8 kcal/mol

reactant: C[C@](Cl)(C[OH:2])[BH:1][C@@H]1CN1
product: C[C@]1(Cl)C[O:2][B:1]1[C@@H]1CN1.[H:3][H:4]
bonds: broken B1–H3, O2–H4; formed B1–O2, H3–H4
reaction energy: -2.5 kcal/mol
barrier: 38.9 kcal/mol

reactant: C[C@](Cl)(CO)[BH:1][C@@H:2]1C[NH:3]1
product: CC(Cl)(CO)[B:1]1[CH2:2]C[NH:3]1
bonds: broken B1–H4, C2–N3; formed B1–N3, C2–H4
reaction energy: -45.6 kcal/mol
barrier: 41.9 kcal/mol

reactant: C[C@@:1](Cl)(B[C@@H]1CN1)[CH2:2][OH:3]
product: C[C@@H:1](Cl)B[C@@H]1CN1.[CH2:2]=[O:3]
bonds: broken C1–C2, O3–H4; formed C1–H4
reaction energy: 21.7 kcal/mol
barrier: 94.7 kcal/mol

reactant: C=CC(CN[O:1][CH2:2][OH:3])CON
product: C=CC(CN[OH:1])CON.[CH2:2]=[O:3]
bonds: broken O1–C2, O3–H4; formed O1–H4
reaction energy: 19.9 kcal/mol
barrier: 52.9 kcal/mol

reactant: C=CC(CON)[CH2:1][NH:2][O:3]CO
product: C=CC(CON)[CH:1]=[NH:2].OC[OH:3]
bonds: broken C1–H4, N2–O3; formed O3–H4
reaction energy: -19.6 kcal/mol
barrier: 65.9 kcal/mol

reactant: C/[CH:3]=C(\CCl)[NH2:4].CC/[C:1](Cl)=[CH:2]\F
product: CC[C@@H:1](Cl)[C@@H:2](F)[C@H:3](C)C(CCl)=[NH:4]
bonds: broken N4–H5; formed C1–H5, C2–C3
reaction energy: -29.8 kcal/mol
barrier: 29.7 kcal/mol